Loss of methane, calculated (gas phase, electronic energies; products apart; closed-shell steps only; from a machine-learned potential)

barrier, reaction energy in kcal/mol
C/C(CN)=N\C(C)S → C.C=C(CN)/N=C/S: 77 ± 1, 20 ± 1
C/C=C(\CC)[C@@H](C)[C@H](C)F → C.C=CC(=C)[C@@H](C)[C@H](C)F: 81 ± 2, 20 ± 1
CCC(=CCF)CC → C.C=C(/C=C\F)CC: 82 ± 2, 17 ± 1
CCCC(F)(F)COC → C.CCCC(F)(F)C=O: 89 ± 2, 4 ± 1
CC/C(=N\C)C(O)(F)OC → C.C=NC(=C)C(O)(F)OC: 91 ± 1, 25 ± 1
CC1(O)CCN=C(O)C1=S → C.O=C1CCN=C(O)C1=S: 94 ± 1, 17 ± 1